Isomers, calculated energies in kcal/mol (gas phase, no zero-point energy; best shapes found; from a machine-learned potential, ±0.6 kcal/mol)

isomer,energy
NC(=O)C(O)/C(S)=C\O,0.0
NC(=O)C(O)C(=S)CO,0.3
N=C(O)C(O)C(=S)CO,20.2
N[C@H]1OS/C(=C/O)[C@H]1O,31.1